Calculated reactions, lowest barriers found (gas phase, no zero-point energy; reactants and products apart; closed-shell steps only; from a machine-learned potential)

C/C(N)=C/CF.C/C=C(/O)N=S
→ CC(=[NH2+])[C@@H](CF)[C@H](C)/C(O)=N/[S-]: barrier 5.2 ± 2.2 kcal/mol, reaction energy -17.2 ± 2.2 kcal/mol
→ C[C@@H]1C(O)=NS[C@@H](CF)[C@@]1(C)N: barrier 14.0 ± 2.2 kcal/mol, reaction energy -52.8 ± 2.2 kcal/mol
→ CC/C(O)=N\SN/C(C)=C\CF: barrier 27.1 ± 2.2 kcal/mol, reaction energy -31.7 ± 2.2 kcal/mol
→ C=C(N)C(CF)N(S)/C(O)=C\C: barrier 27.5 ± 2.2 kcal/mol, reaction energy -12.3 ± 2.2 kcal/mol
→ C=C(N)CCF.C=C/C(O)=N\S: barrier 29.1 ± 2.2 kcal/mol, reaction energy -10.1 ± 2.2 kcal/mol
→ C/C=C(/O)NSN/C(C)=C\CF: barrier 37.8 ± 2.2 kcal/mol, reaction energy -20.9 ± 2.2 kcal/mol


CC(C)(C)[C@@H]1N[C@H]1N
→ CC(C)(C)C(N)C=N: barrier 51.1 ± 2.1 kcal/mol, reaction energy -12.2 ± 0.6 kcal/mol


FC1=C=CC=CCC1
→ FC1=C2C=CC2CC1: barrier 35.5 ± 0.6 kcal/mol, reaction energy -0.8 ± 0.6 kcal/mol
→ C=CC1C=C1C(=C)F: barrier 44.7 ± 0.6 kcal/mol, reaction energy 18.1 ± 0.6 kcal/mol
→ C=C/C=C\C1=C(F)C1: barrier 50.0 ± 0.7 kcal/mol, reaction energy 21.9 ± 0.6 kcal/mol
→ FC1C=CC#CCC1: barrier 68.3 ± 0.6 kcal/mol, reaction energy 4.9 ± 0.6 kcal/mol
→ FC1=C2C=CCCC12: barrier 71.0 ± 0.7 kcal/mol, reaction energy 14.3 ± 0.6 kcal/mol


C=NCN(C)S.CC(F)C(N)=O
→ C[C@@H](F)[C@@](N)(O)C/N=C/N(C)S: barrier 51.1 ± 0.8 kcal/mol, reaction energy -12.1 ± 0.9 kcal/mol


COC[C@@H]1N(C)[C@@]1(C)N
→ CNC(COC)C(C)=N: barrier 56.3 ± 0.6 kcal/mol, reaction energy -15.8 ± 0.6 kcal/mol
→ COC[C-]1[NH+](C)C1(C)N: barrier 68.2 ± 0.6 kcal/mol, reaction energy 43.6 ± 0.6 kcal/mol
→ C=C1C(COC)N1C.N: barrier 78.4 ± 0.6 kcal/mol, reaction energy 26.5 ± 0.6 kcal/mol
→ CO[C@H]1C[C@](C)(N)N1C: barrier 85.6 ± 2.1 kcal/mol, reaction energy -12.8 ± 0.6 kcal/mol


OC[C@@H]1N[C@H]1S
→ NC(C=S)CO: barrier 35.1 ± 0.4 kcal/mol, reaction energy -9.8 ± 0.4 kcal/mol
→ OCC1C=N1.S: barrier 69.2 ± 0.4 kcal/mol, reaction energy 30.8 ± 0.4 kcal/mol
→ O[C@@H]1CN[C@H]1S: barrier 84.5 ± 0.5 kcal/mol, reaction energy -0.6 ± 0.4 kcal/mol
→ C=O.SC1CN1: barrier 88.3 ± 0.4 kcal/mol, reaction energy 25.2 ± 0.4 kcal/mol


CC#C[C@@H]1N[C@@H]1S
→ CC=C=CNC=S: barrier 26.7 ± 0.5 kcal/mol, reaction energy -23.4 ± 0.5 kcal/mol
→ CC#CC(N)C=S: barrier 35.6 ± 0.5 kcal/mol, reaction energy -10.1 ± 0.5 kcal/mol
→ C=C=C=CC(N)S: barrier 61.5 ± 0.5 kcal/mol, reaction energy -0.7 ± 0.5 kcal/mol
→ CC1=C=CC(S)N1: barrier 68.4 ± 2.1 kcal/mol, reaction energy 5.2 ± 0.5 kcal/mol


C=C[C@@H]1N[C@@H]1C(F)(F)F
→ C=C[CH-]/[NH+]=C\C(F)(F)F: barrier 39.0 ± 0.7 kcal/mol, reaction energy 12.7 ± 0.6 kcal/mol


CCCC=C=C(N)CC
→ CCC/C=C/C(=N)CC: barrier 49.7 ± 0.6 kcal/mol, reaction energy -19.7 ± 0.6 kcal/mol
→ CCC#C/C=C/CC.N: barrier 65.4 ± 0.6 kcal/mol, reaction energy 13.4 ± 0.6 kcal/mol
→ C/C=C([NH3+])\[C-]=C/CCC: barrier 75.6 ± 0.6 kcal/mol, reaction energy 57.5 ± 0.6 kcal/mol


Nc1ccc([C@@H]2N[C@@H]2c2ccc(F)cc2)cc1
→ Nc1ccc(C/N=C/c2ccc(F)cc2)cc1: barrier 68.7 ± 1.2 kcal/mol, reaction energy -10.8 ± 1.2 kcal/mol


CC(C)[C@@H]1N[C@H]1c1cccs1
→ CC(C)C(=N)/C=C1\CC=CS1: barrier 66.8 ± 0.8 kcal/mol, reaction energy -2.0 ± 0.8 kcal/mol
→ CC(C)/C=N/Cc1cccs1: barrier 71.0 ± 0.8 kcal/mol, reaction energy -9.0 ± 0.8 kcal/mol
→ C1=NC1c1cccs1.CCC: barrier 106.2 ± 0.8 kcal/mol, reaction energy 33.0 ± 0.8 kcal/mol


CN(C)[C@@H]1N[C@@H]1C(F)(F)F
→ CN(C)CC(=N)C(F)(F)F: barrier 54.3 ± 0.7 kcal/mol, reaction energy -14.6 ± 0.7 kcal/mol
→ CN(C)/C=C(/N)C(F)(F)F: barrier 68.0 ± 0.7 kcal/mol, reaction energy -9.4 ± 0.7 kcal/mol
→ CN(C)C(=N)CC(F)(F)F: barrier 68.9 ± 2.1 kcal/mol, reaction energy -28.5 ± 0.7 kcal/mol
→ CN(C)C1NC1=C(F)F.F: barrier 87.0 ± 0.7 kcal/mol, reaction energy 41.8 ± 0.7 kcal/mol